[R]c1c[nH]c2ccccc12 (hydrogen shift): calculated barriers for 20 substituents R (electronic energies, gas phase; closed-shell steps only; lowest routes found; machine-learned potential, ±0.8 kcal/mol)

R = bromo: Brc1c[nH]c2ccccc12 → BrC1=C2C=CC=CC2N=C1

R,barrier / kcal/mol,reaction energy / kcal/mol
acetyl,61.5,+42.5
silyl,59.0,+40.8
chloromethyl,59.0,+40.6
methoxymethyl,58.9,+40.8
hydroxy,55.1,+35.7
chloro,57.2,+38.6
methoxy,55.6,+36.6
difluoromethyl,59.4,+41.8
methylthio,58.8,+40.2
amino,55.0,+35.4
methyl,57.6,+39.3
fluoro,56.0,+37.5
2-hydroxyethyl,59.5,+41.0
carboxymethyl,57.9,+40.0
mercapto,58.7,+40.0
formyl,60.8,+43.6
bromo,57.4,+38.8
trifluoromethyl,60.0,+42.3
H,58.2,+40.3
cyclopropyl,58.1,+39.7